Lowest calculated barriers found (gas phase, electronic energies; ±0.7 kcal/mol)

CC1(SN)OC(C#N)=C1Cl

| product | barrier (kcal/mol) | reaction energy (kcal/mol) |
|---|---|---|
| C/C(SN)=C(/Cl)C(=O)C#N | 17.4 | -22.3 |
| CC1=C(Cl)C(C#N)(SN)O1 | 47.3 | 0.1 |
| C[C@@]12O[C@@H](C#N)[C@]1(Cl)NS2 | 63.8 | 0.9 |